Loss of propene, calculated (gas phase, no zero-point energy; products apart; closed-shell steps only)

(reaction energy; kJ/mol)
- C=CC/C=C/O → C#CO.C=CC: 192 ± 1
- C=CC[C@H](C=N)[C@H](C)C#CC → C=CC.CC#CC(C)C=C=N: 122 ± 3
- C#C[SiH](O)C(C)C → C=C=[SiH]O.C=CC: 243 ± 2
- CCC[C@](O)(C=O)[C@H](C)O → C=CC.CC(O)/C(O)=C/O: 145 ± 2